Calculated reactions (gas phase, electronic energies; closed-shell steps only; from a machine-learned potential)

reactant: C=CC/C(Cc1ccccc1)=N\O
product: c1ccc(CC2=NOCCC2)cc1
barrier: 80.1 ± 0.9 kcal/mol

reactant: Cc1ccc(C2=NNCC2)cc1
product: Cc1ccc([C-]2CCN=[NH+]2)cc1
barrier: 65.3 ± 0.8 kcal/mol

reactant: Cc1ccc(C2=NNCC2)cc1
product: C=CC(N=N)c1ccc(C)cc1
barrier: 94.9 ± 0.8 kcal/mol

reactant: CS(=O)C(N)[O-]
product: COC(N)S[O-]
barrier: 55.6 ± 0.5 kcal/mol

reactant: C=CC/C(CCl)=N/O
product: C=CCC(=C)N=O.Cl
barrier: 46.0 ± 0.6 kcal/mol

reactant: C=CC/C(CCl)=N/O
product: C=C/C=C(\CCl)NO
barrier: 64.6 ± 0.6 kcal/mol

reactant: C=CC/C(CCl)=N/O
product: C[C@H]1C[C@]1(CCl)N=O
barrier: 68.2 ± 0.6 kcal/mol

reactant: C=CC/C(CCl)=N/O
product: C=CCC1=NC1Cl.O
barrier: 69.7 ± 2.1 kcal/mol

reactant: C=CC/C(CCl)=N/O
product: C=CCC(CCl)N=O
barrier: 82.4 ± 0.6 kcal/mol

reactant: C=CCSN(C#CCN)C=C
product: C#CN(C=C)SCC=C.C=N
barrier: 80.0 ± 0.8 kcal/mol

reactant: C=CCSN(C#CCN)C=C
product: C=CCSN(C=C)/C=C1\CN1
barrier: 83.8 ± 0.8 kcal/mol

reactant: N/C=C(\F)CS/C=N/N
product: C=C(F)C(N)N(N)C=S
barrier: 27.6 ± 0.6 kcal/mol

reactant: N/C=C(\F)CS/C=N/N
product: N.N#CSC/C(F)=C/N
barrier: 54.8 ± 0.6 kcal/mol

reactant: N/C=C(\F)CS/C=N/N
product: F.NC=C=CS/C=N/N
barrier: 71.9 ± 0.6 kcal/mol

reactant: N/C=C(\F)CS/C=N/N
product: N=NCSC/C(F)=C/N
barrier: 77.9 ± 0.7 kcal/mol

reactant: C[C@H]1C(=C=O)N2C[C@]12N
product: CC1C(=N)CNC1=C=O
barrier: 57.4 ± 0.6 kcal/mol

reactant: CO[C@]1([SiH3])CCC(S)=N[C@@H]1C
product: CO[C@]1([SiH3])CCC(=S)N[C@@H]1C
barrier: 25.5 ± 0.8 kcal/mol

reactant: CO[C@]1([SiH3])CCC(S)=N[C@@H]1C
product: C.COC1([SiH3])C=NC(S)=CC1
barrier: 76.6 ± 0.8 kcal/mol

reactant: CO[C@]1([SiH3])CCC(S)=N[C@@H]1C
product: CO[C@]1([SiH3])CC=C([SH2+])[N-][C@@H]1C
barrier: 81.6 ± 0.8 kcal/mol

reactant: CC1=CCC=C1Br
product: CC1=C(Br)C=CC1
barrier: 30.5 ± 0.5 kcal/mol

reactant: CC1=CCC=C1Br
product: CC1=C(Br)CC=C1
barrier: 30.8 ± 0.5 kcal/mol

reactant: C=C1CN(C)C(/C=C\N)=C=N1
product: C=C1CN(C)/C(=C/C=N)C=N1
barrier: 1.3 ± 0.8 kcal/mol

reactant: C=C1CN(C)C(/C=C\N)=C=N1
product: CN1C[C@]23C[C@@H](N)C=C1C2=N3
barrier: 62.4 ± 0.8 kcal/mol

reactant: CCC(=O)C(=O)OSC
product: C=S.CCC(=O)C(=O)O
barrier: 40.6 ± 0.6 kcal/mol

reactant: CCC(=O)C(=O)OSC
product: C/C=C(\O)C(=O)OSC
barrier: 75.1 ± 0.6 kcal/mol

reactant: C1=C[C@H]2CCN[C@H]2O1
product: O=C/C=C1/CCNC1
barrier: 52.2 ± 0.6 kcal/mol

reactant: C1=C[C@H]2CCN[C@H]2O1
product: O=CCC1=CNCC1
barrier: 60.3 ± 0.6 kcal/mol

reactant: C1=C[C@H]2CCN[C@H]2O1
product: O=CCC1C=NCC1
barrier: 74.3 ± 0.6 kcal/mol

reactant: C1=C[C@H]2CCN[C@H]2O1
product: C1=C[C@H]2[CH-]C[NH2+][C@H]2O1
barrier: 81.4 ± 0.6 kcal/mol

reactant: C1=C[C@H]2CCN[C@H]2O1
product: C1=C\O/C=N\CCC/1
barrier: 102.8 ± 0.6 kcal/mol